Calculated relative energies of isomers, kcal/mol (gas phase, electronic energies; best shapes found; machine-learned potential, ±0.8 kcal/mol)

C=C[C@@H]1C(=C=O)[C@]2(F)C[C@H]1C2 < C=CC(C=C)C(=C=O)C(=C)F < C/C=C\C(=C=O)C1(F)C=CC1 < C=C[C@H](C=C=O)[C@H]1C=C(F)C1 < F[C@]12C#COC/C=C\[C@H](C1)C2 < C=CC1=C([C]O)[C@]2(F)C[C@H]1C2
0, 4, 8, 12, 42, 54